Calculated reactions, lowest barriers found (gas phase, electronic energies; reactants and products apart)

reactant: NC(=C=C(F)Cl)C1CO1
product: Cl.N=C(C#CF)C1CO1
barrier: 30 ± 1 kcal/mol
reaction energy: 33 ± 1 kcal/mol

reactant: NC(=C=C(F)Cl)C1CO1
product: F.N=C(C#CCl)C1CO1
barrier: 35 ± 1 kcal/mol
reaction energy: 16 ± 1 kcal/mol

reactant: NC(=C=C(F)Cl)C1CO1
product: N=C(/C=C(\F)Cl)C1CO1
barrier: 45 ± 1 kcal/mol
reaction energy: -17 ± 1 kcal/mol

reactant: NC(=C=C(F)Cl)C1CO1
product: NC1=CCO/C1=C(\F)Cl
barrier: 60 ± 2 kcal/mol
reaction energy: -36 ± 1 kcal/mol

reactant: NC(=C=C(F)Cl)C1CO1
product: NC(/C=C(\F)Cl)=C/C=O
barrier: 63 ± 2 kcal/mol
reaction energy: -43 ± 1 kcal/mol

reactant: NC(=C=C(F)Cl)C1CO1
product: F.N/C(C#CCl)=C1\CO1
barrier: 65 ± 1 kcal/mol
reaction energy: 29 ± 1 kcal/mol

* * *

reactant: CNO/C=N/O.CSCN=S
product: CNOC(N=O)SNCSC
barrier: 11 ± 2 kcal/mol
reaction energy: -16 ± 2 kcal/mol